Loss of ethane, calculated (gas phase, no zero-point energy; products apart; closed-shell steps only; machine-learned potential)

(reaction energy, barrier; kcal/mol)
CCC/C=C(/C)S → C=CC(C)=S.CC: +18.5 ± 0.5, 64.1 ± 0.5
CCC(N)(O)CCBr → CC.NC(=O)CCBr: -2.7 ± 0.6, 80.4 ± 0.6
C/C=C/OC(C)(O)CC → C/C=C/OC(C)=O.CC: 0.0 ± 0.4, 82.5 ± 0.4
CCC(O)C(C)(C)O → CC.CC(C)(O)C=O: +13.8 ± 0.3, 88.1 ± 0.3
C=C[C@@H](CCC)[C@@](C)(O)CC → C=CC(CCC)C(C)=O.CC: +10.6 ± 0.4, 90.3 ± 0.5
C=C=C[C@@H](C)[C@@](O)(CC)[SiH2]C → C=C=CC(C)C(=O)[SiH2]C.CC: +11.2 ± 0.8, 90.5 ± 0.8
CCC(=O)C(CC)CCCl → CC.CCC(=C=O)CCCl: +30.1 ± 0.7, 91.0 ± 0.7
CCCN/C(CC)=N/C → CC.CCCN=C=NC: +21.9 ± 0.6, 94.5 ± 0.6
CCN(C)C(F)(CC)PC → CC.CCN(C)/C(F)=P/C: +13.2 ± 0.7, 95.7 ± 0.7
BNC(CC)(CCC)SC → B/N=C(/CCC)SC.CC: +18.6 ± 0.7, 105.0 ± 0.7
CCCN/C(CC)=N/C → C=N/C(CC)=N/C.CC: +25.9 ± 0.6, 105.3 ± 0.6
C#CC(N)(CC)C(C)C → C#CC(=N)C(C)C.CC: +15.2 ± 0.6, 106.4 ± 0.6